Calculated reactions, lowest barriers found (gas phase, electronic energies; reactants and products apart; closed-shell steps only)

Reactions of C=C(N)C1=CCC1S
* C=C/C(=C/S)C(=C)N, reaction energy -30 ± 2 kJ/mol   Ea = 139 ± 2 kJ/mol
* CC(=N)C1=CCC1S, reaction energy -16 ± 2 kJ/mol   Ea = 146 ± 2 kJ/mol
* C=C(N)/C(C=S)=C/C, reaction energy -28 ± 2 kJ/mol   Ea = 277 ± 3 kJ/mol


Reactions of C=C(OC)OC1=C(O)CC1
* CO[C@@]1(C)O[C@@]12CCC2=O, reaction energy -49 ± 2 kJ/mol   Ea = 133 ± 2 kJ/mol
* C=C(OC)OC(=C)C(=C)O, reaction energy -31 ± 2 kJ/mol   Ea = 156 ± 2 kJ/mol
* C=C(O)OC1(C)CCC1=O, reaction energy -118 ± 2 kJ/mol   Ea = 249 ± 2 kJ/mol
* C=C(OC)C1(O)CCC1=O, reaction energy -81 ± 2 kJ/mol   Ea = 316 ± 2 kJ/mol
* C=C(OC)OC(=C=O)CC, reaction energy -3 ± 2 kJ/mol   Ea = 338 ± 2 kJ/mol


Reactions of CB1COC1C.ClC1CONS1
* CCOCB(C)[C@@H]1ONS[C@@H]1Cl, reaction energy -145 ± 4 kJ/mol   Ea = 124 ± 4 kJ/mol
* CB(C[C@@]1(Cl)CONS1)[C@H](C)O, reaction energy -160 ± 4 kJ/mol   Ea = 307 ± 9 kJ/mol


Reactions of C=C1COC(=N\C)/C1=C/S
* C/N=C1\OCC(C)=C1C=S, reaction energy -25 ± 3 kJ/mol   Ea = 96 ± 3 kJ/mol
* C=C=C(C=S)/C(=N/C)OC, reaction energy 165 ± 3 kJ/mol   Ea = 436 ± 3 kJ/mol


Reactions of C[Si]1(N)CCN1C(O)=C=N
* C[Si]1(N)CC[NH+]1C([O-])=C=N, reaction energy 90 ± 3 kJ/mol   Ea = 171 ± 3 kJ/mol


Reactions of C=CSN.NCN(O)C=O
* NSCCNCN(O)C=O, reaction energy -61 ± 3 kJ/mol   Ea = 206 ± 3 kJ/mol
* CC(NCN(O)C=O)SN, reaction energy -72 ± 3 kJ/mol   Ea = 251 ± 3 kJ/mol
* NCN(O)C(=O)CCSN, reaction energy -108 ± 3 kJ/mol   Ea = 310 ± 3 kJ/mol


Reactions of C=CC(N)([SiH3])CO
* C/C=C(\N)[SiH3].C=O, reaction energy 52 ± 2 kJ/mol   Ea = 186 ± 2 kJ/mol
* C[C@@H]1[SiH2][C@]1(N)CO, reaction energy 33 ± 2 kJ/mol   Ea = 227 ± 2 kJ/mol
* C=[C-]C([NH3+])([SiH3])CO, reaction energy 276 ± 2 kJ/mol   Ea = 284 ± 2 kJ/mol
* C[C@@H]1OC[C@@]1(N)[SiH3], reaction energy 33 ± 2 kJ/mol   Ea = 302 ± 2 kJ/mol
* C=C/C([SiH3])=C/O.N, reaction energy 16 ± 2 kJ/mol   Ea = 304 ± 2 kJ/mol
* C=CC(N)[SiH3].C=O, reaction energy 89 ± 2 kJ/mol   Ea = 359 ± 2 kJ/mol
* C=C.N=C([SiH3])CO, reaction energy 79 ± 2 kJ/mol   Ea = 432 ± 2 kJ/mol


Reactions of CCC1(C)SC(=O)CC1=O
* CCC(C)(S)C(=O)C=C=O, reaction energy 101 ± 3 kJ/mol   Ea = 243 ± 3 kJ/mol
* C=C.CC1=C(O)CC(=O)S1, reaction energy 152 ± 3 kJ/mol   Ea = 248 ± 3 kJ/mol
* CCC1(C)SC(=O)C=C1O, reaction energy 7 ± 3 kJ/mol   Ea = 277 ± 3 kJ/mol
* CCC1(C)SC(O)=CC1=O, reaction energy 29 ± 3 kJ/mol   Ea = 286 ± 3 kJ/mol
* C/C=C(\C)C(=O)CC(O)=S, reaction energy 82 ± 3 kJ/mol   Ea = 287 ± 3 kJ/mol
* C=C(CC)C(=O)CC(O)=S, reaction energy 92 ± 3 kJ/mol   Ea = 290 ± 3 kJ/mol
* C/C=C(\C)C(=O)CC(=O)S, reaction energy 66 ± 3 kJ/mol   Ea = 292 ± 3 kJ/mol
* C=C(CC)C(=O)CC(=O)S, reaction energy 78 ± 3 kJ/mol   Ea = 298 ± 3 kJ/mol
* CC1(S)CCC(=O)CC1=O, reaction energy 24 ± 3 kJ/mol   Ea = 318 ± 3 kJ/mol
* CC[C@@]12C[C@@](O)(CC1=O)S2, reaction energy 87 ± 3 kJ/mol   Ea = 413 ± 3 kJ/mol


Reactions of CC(C)=N[SiH3].FC1CONS1
* CC(C)(N[SiH3])[C@@H]1ONS[C@@H]1F, reaction energy -86 ± 3 kJ/mol   Ea = 237 ± 9 kJ/mol


Reactions of C=C(C)C=C=N.C[C-]1[S+]2OC12C
* C=C(C)[C@@H](C#N)[C@]1(C)OS[C@H]1C, reaction energy -177 ± 4 kJ/mol   Ea = 94 ± 4 kJ/mol
* C=C(C)/C=C(/N)C1(C)OSC1=C, reaction energy -79 ± 4 kJ/mol   Ea = 176 ± 4 kJ/mol
* C=C(C)[C@@H](C=N)[C@]1(C)OSC1=C, reaction energy -90 ± 4 kJ/mol   Ea = 191 ± 4 kJ/mol


Reactions of C=N/C(O)=[N+](/C)[BH2-]/C(Cl)=C1/CN1
* C/N=C(/O)N(C)B/C(Cl)=C1/CN1, reaction energy -124 ± 4 kJ/mol   Ea = 36 ± 4 kJ/mol


Reactions of COC#CC=N.COC1SC1=O
* COC1=C(C=N)C(OC)C(=S)O1, reaction energy -260 ± 4 kJ/mol   Ea = 48 ± 4 kJ/mol